Calculated relative energies of isomers, kcal/mol (gas phase, electronic energies; best shapes found; machine-learned potential, ±0.6 kcal/mol)

| isomer | energy |
|---|---|
| C=C1C=C(F)C1(C)C | 0.0 |
| C#CC(C)(C)C(=C)F | 8.4 |
| C=C(F)C1(C)CC1=C | 11.5 |
| C=C1/C(=C\F)C1(C)C | 21.6 |
| C=C(F)C1(C)C=C1C | 22.1 |

| isomer | energy |
|---|---|
| NC1=C(Br)COC1 | 0.0 |
| N[C@H]1[C@@H]2OC[C@]12Br | 39.4 |
| C=C(Br)C(=[NH2+])C[O-] | 48.0 |